Computed activation energies (gas phase, electronic energies; relative to separate molecules; closed-shell steps only)

C=C1SCCCC1(ON)[SiH2]S
* CC1=C(ON)CCCS1.[SiH2]=S, Ea = 1.17 ± 0.03 eV
* C=CCC(ON)([SiH2]S)C(C)=S, Ea = 2.56 ± 0.03 eV
* NO[C@]12CCCS[C@H]1CS[SiH2]2, Ea = 2.72 ± 0.09 eV

---

C1=CNC2(CS2)OC1
* SCC1=NC=CCO1, Ea = 0.61 ± 0.02 eV
* C=CC1NC(=O)CS1, Ea = 1.51 ± 0.02 eV
* S/C=C1/NC=CCO1, Ea = 1.81 ± 0.02 eV
* S=CC1NC=CCO1, Ea = 1.95 ± 0.03 eV
* [S-][C@]12C[C@H](C=[NH+]1)CO2, Ea = 1.97 ± 0.02 eV
* CSC1=NC=CCO1, Ea = 2.23 ± 0.02 eV
* OC/C=C\N=C1\CS1, Ea = 3.00 ± 0.03 eV
* OC/C=C\N=C1/CS1, Ea = 3.17 ± 0.03 eV

---

CCC(OC)C1(C)CC1
* C=C[C@H](C)[C@H](CC)OC, Ea = 3.08 ± 0.09 eV
* C/C=C/C1(C)CC1.CO, Ea = 3.12 ± 0.02 eV
* C/C=C/OC.CC1CC1, Ea = 4.92 ± 0.02 eV
* CCCC(O)C1(C)CC1, Ea = 4.92 ± 0.09 eV

---

COC#CC(C)(C)CO
* C=O.COC=C=C(C)C, Ea = 1.91 ± 0.02 eV
* CO[C]C1OCC1(C)C, Ea = 3.00 ± 0.02 eV
* COC1=CC(C)(C)CO1, Ea = 3.08 ± 0.02 eV
* COC(=C=C(C)C)CO, Ea = 3.16 ± 0.02 eV
* C=O.COC#CC(C)C, Ea = 4.04 ± 0.02 eV
* COC#CCC(C)(C)O, Ea = 4.09 ± 0.02 eV
* CCC(C)(O)C#COC, Ea = 4.45 ± 0.02 eV

---

CO/C=C1/CC=C1NOO
* C=CC(=C=COC)NOO, Ea = 1.82 ± 0.03 eV
* CO/C=C1/CC/C1=N/OO, Ea = 3.31 ± 0.03 eV
* COCC1=CC=C1NOO, Ea = 3.50 ± 0.03 eV

---

COC(=O)SC.ClCC1=NN1
* COC(O)(SC)C1(CCl)N=N1, Ea = 1.82 ± 0.03 eV
* COC(=O)N/C(CCl)=N/SC, Ea = 1.87 ± 0.04 eV

---

C/C(=N\S)C(S)(CCl)CCN
* C[C@]1(NS)S[C@@]1(CCl)CCN, Ea = 1.39 ± 0.03 eV
* C/C(=[NH+]\[S-])C(S)(CCl)CCN, Ea = 2.10 ± 0.03 eV
* CC(=N\S)/C(=C/CN)CCl.S, Ea = 2.83 ± 0.03 eV
* C=CC(S)(CCl)/C(C)=N/S.N, Ea = 3.07 ± 0.03 eV
* C/C(=N\S)C(=S)CCN.CCl, Ea = 3.65 ± 0.03 eV

---

CC(F)N(C)O
* C=NC(C)F.O, Ea = 2.72 ± 0.02 eV
* C/N=C(/C)F.O, Ea = 2.78 ± 0.02 eV
* C/N=C(\C)F.O, Ea = 2.87 ± 0.02 eV
* C=CF.CNO, Ea = 3.12 ± 0.02 eV
* C/C=N\O.CF, Ea = 3.92 ± 0.02 eV